Calculated reaction energies (electronic energies, gas phase; products apart, ions in contact; machine-learned potential)

reaction, reaction energy (kcal/mol)
CN1[C@@H]2CN[C@H]1C2>>C=CCN/C=N/C  -14.1 ± 0.5
CN1[C@@H]2CN[C@H]1C2>>C=CNC/C=N/C  -7.7 ± 0.5
CN1[C@@H]2CN[C@H]1C2>>CNC1CC=NC1  -22.6 ± 0.5
C=C(O)C(=C)CS>>C=C1CSC1(C)O  -2.5 ± 0.5
C=C(O)C(=C)CS>>OC1=C(CS)CC1  +4.9 ± 0.5
C=C(O)C(=C)CS>>C=C(O)C1(C)CS1  -3.1 ± 0.5
C=C(O)C(=C)CS>>C=C=C(C)O.C=S  +43.0 ± 0.5
C=C(O)C(=C)CS>>CC1(CS)CC1=O  +13.4 ± 0.5
C[C@@]12CC[C@@H](C1)[C@](N)(O)S2>>C[C@@]1(S)CC[C@H](C(N)=O)C1  -9.8 ± 0.7
C[C@@]12CC[C@@H](C1)[C@](N)(O)S2>>C[C@@]1(S)CC[C@H](C(=N)O)C1  +3.2 ± 0.7
C[C@@]12CC[C@@H](C1)[C@](N)(O)S2>>C[C@@]12CC[C@@H](C1)C(=O)S2.N  -0.1 ± 0.7
C[C@@]12CC[C@@H](C1)[C@](N)(O)S2>>C[C@@]12CC[C@@H](C1)C(=N)S2.O  +7.1 ± 0.7
C[C@@]12CC[C@@H](C1)[C@](N)(O)S2>>CC1=CC[C@H]([C@](N)(O)S)C1  +14.5 ± 0.7
C[C@@]12CC[C@@H](C1)[C@](N)(O)S2>>C=C1CC[C@H]([C@](N)(O)S)C1  +18.8 ± 0.7
CCPC(C)(Cl)NN>>CCP/C(C)=[NH+]/N.[Cl-]  +10.6 ± 0.6
CCPC(C)(Cl)NN>>CCC(C)(NN)PCl  -10.8 ± 0.6
CCC(=O)CC(O)SC>>C=C(O)CC.CSC=O  +19.0 ± 0.6
CCC(=O)CC(O)SC>>CCC(=O)CC=O.CS  +17.0 ± 0.6
CCC(=O)CC(O)SC>>CC[C@@]1(O)C[C@@H](SC)O1  +13.0 ± 0.6
CCC(=O)CC(O)SC>>CC/C(O)=C\C(O)SC  +13.0 ± 0.6
CCC(=O)CC(O)SC>>C/C=C(\O)CC(O)SC  +11.1 ± 0.6
O=C(Cc1cccs1)CC(O)S>>O.O=C(CC=S)Cc1cccs1  +14.7 ± 0.8
O=C(Cc1cccs1)CC(O)S>>O=CCC(=O)Cc1cccs1.S  +12.7 ± 0.8
O=C(Cc1cccs1)CC(O)S>>O=C1C[C@@H](O)S[C@@H]2C=CS[C@H]2C1  +6.0 ± 0.8
O=C(Cc1cccs1)CC(O)S>>O/C(=C/c1cccs1)CC(O)S  +9.7 ± 0.8
O=C(Cc1cccs1)CC(O)S>>CC(=O)Cc1cccs1.OC=S  +10.5 ± 0.8
C#CCC(=O)CC(O)C(C)=O>>C#CCC1=C[C@@H](O)[C@](C)(O)O1  +6.1 ± 0.5
C#CCC(=O)CC(O)C(C)=O>>CC(=O)C(O)Cc1ccco1  -29.2 ± 0.5
C#CCC(=O)CC(O)C(C)=O>>CC(=O)[C@@H](O)C[C@H]1C=C=CO1  +44.1 ± 0.5
C#CCC(=O)CC(O)C(C)=O>>C#CC/C(O)=C\C(O)C(C)=O  +11.3 ± 0.5
C#CCC(=O)CC(O)C(C)=O>>C#CCC(=O)CC(O)C(=C)O  +10.9 ± 0.4
C#CCC(=O)CC(O)C(C)=O>>C#CCC(=O)C/C(O)=C(/C)O  +10.9 ± 0.4
CC(=O)CC(O)C(F)(F)F>>C=C(C)O.O=CC(F)(F)F  +35.3 ± 0.7
CC(=O)CC(O)C(F)(F)F>>C[C@@]1(O)C[C@@H](C(F)(F)F)O1  +13.4 ± 0.7
CC(=O)CC(O)C(F)(F)F>>C/C(O)=C/C(O)C(F)(F)F  +9.0 ± 0.7
CC(=O)CC(O)C(F)(F)F>>CC(=O)CC(O)=C(F)F.F  +31.4 ± 0.7
CC(=O)CC(O)C(F)(F)F>>C.O=C1CC(C(F)(F)F)O1  +13.8 ± 0.7
CC(=O)CC(O)C(F)(F)F>>CC(=O)CC(=O)C(F)(F)F.[H][H]  +33.0 ± 0.7
CC(=O)CC(O)C(F)(F)F>>CC(C)=O.O=CC(F)(F)F  +24.3 ± 0.7
CC(=O)CC(O)C(F)(F)F>>CC(=O)CC=O.FC(F)F  +19.7 ± 0.7
N#C[C@@](F)(N=S)[C@@H](N)N=O>>N#C/C(F)=N/[S-].NC=[N+]=O  +7.1 ± 2.1
N#C[C@@](F)(N=S)[C@@H](N)N=O>>N#C[C@@]1(F)NSN[C@H]1N=O  -17.9 ± 2.1
C#C/C(Br)=C(\C)CC(C)O>>C=C=C(Br)C(=C)CC(C)O  +1.6 ± 0.7
C#C/C(Br)=C(\C)CC(C)O>>C#CC(Br)C(=C)C.C=CO  +28.0 ± 0.7
C#C/C(Br)=C(\C)CC(C)O>>C#C[C@@H](Br)[C@]1(C)C[C@H](C)O1  +7.9 ± 0.7
C#C/C(Br)=C(\C)CC(C)O>>C=C=C(Br)[C@@]1(C)C[C@@]1(C)O  +7.6 ± 0.7
C#C/C(Br)=C(\C)CC(C)O>>C#CC(Br)=C(C)C.CC=O  +14.0 ± 0.7
C#C/C(Br)=C(\C)CC(C)O>>C.C#C/C(Br)=C(\C)CC=O  +13.1 ± 0.7
C#C/C(Br)=C(\C)CC(C)O>>C[C@@]12C[C@@H](O)CCC1=C2Br  +6.3 ± 0.7
CC#CC(C)(C)OC>>C=O.CC=C=C(C)C  +11.4 ± 0.3
CC#CC(C)(C)OC>>C=C(C)C#CC.CO  +15.2 ± 0.3
CC#CC(C)(C)OC>>C=C=C=C(C)C.CO  +25.3 ± 0.3
CC#CC(C)(C)OC>>C=O.CC1=CC1(C)C  +30.2 ± 0.3
CC#CC(C)(C)OC>>C#CC.C=C(C)OC  +21.2 ± 0.3
C#CCCC(=O)CCO>>C#CCCC(=C)O.C=O  +32.0 ± 0.4
C#CCCC(=O)CCO>>C#CCCC(=O)C=C.O  +13.5 ± 0.4
C#CCCC(=O)CCO>>C#CCC/C(O)=C/CO  +9.5 ± 0.4
C#CCCC(=O)CCO>>OCCC1(O)C=C=CC1  +43.5 ± 2.0
C#CCCC(=O)CCO>>OCCC1=CCC=CO1  -14.5 ± 0.4
C#CCCC(=O)CCO>>C#CCCC(C)=O.C=O  +20.4 ± 0.4